Ring closure (ring of 5): 6 computed examples (gas phase, electronic energies; from a machine-learned potential)

(barrier, reaction energy; kJ/mol)
- [N-]=[N+]=C/C=C/CN → NCC1C=CN=N1: 100 ± 2, -51 ± 2
- CS(=O)(=O)C/C=C/C(=O)N=[N+]=[N-] → CS(=O)(=O)C/C=C/c1nnno1: 83 ± 4, 53 ± 4
- C=C(O)N=C=CBr → OC1=N[C]C(Br)C1: 190 ± 2, 82 ± 9
- CCC/C=C/N=[N+]=[N-] → CCCC1C=NN=N1: 134 ± 2, -31 ± 2
- CC(C)C/C=C/C(=O)N=[N+]=[N-] → CC(C)C/C=C/c1nnno1: 80 ± 3, 55 ± 3
- C=CN(C)C(=S)/C(N=O)=N/N → C[N+]1=C(/C(N=O)=N/N)SC[CH-]1: 155 ± 9, 90 ± 9